Reactions found by calculation (gas phase, electronic energies; products apart; closed-shell steps only; from a machine-learned potential)

C/N=[C:1](/CO)[CH:2]1[CH2:3][O:4]1 → C/N=[C:1](/CO)[CH2:3][CH:2]=[O:4] (rearrangement): broken C1–C2, C3–O4; formed C1–C3; barrier 64.2 ± 2.1 kcal/mol, energy change -22.1 ± 0.6 kcal/mol

C/[N:2]=C(\C1CO1)[CH2:1]O → C[NH:2]/C(C1CO1)=[CH:1]/O ([1,3] hydrogen shift): broken C1–H3; formed N2–H3; barrier 66.6 ± 0.6 kcal/mol, energy change 2.9 ± 0.6 kcal/mol

OC/C(=N/[CH3:1])[CH:2]1C[O:3]1 → OC/C(N=[CH2:1])=[CH:2]\C[OH:3] (rearrangement): broken C1–H4, C2–O3; formed O3–H4; barrier 70.8 ± 0.6 kcal/mol, energy change -7.7 ± 0.6 kcal/mol

OC/C(=N/[CH3:1])[CH:2]1O[CH2:3]1 → OC/C(N=[CH2:1])=[CH:2]\O[CH3:3] (rearrangement): broken C1–H4, C2–C3; formed C3–H4; barrier 74.5 ± 0.6 kcal/mol, energy change 0.7 ± 0.6 kcal/mol

C/N=[C:2](\C1CO1)[CH2:1][OH:3] → C/N=[CH:2]\C1CO1.[CH2:1]=[O:3] (loss of formaldehyde): broken C1–C2, O3–H4; formed C2–H4; barrier 102.2 ± 0.6 kcal/mol, energy change 25.7 ± 0.6 kcal/mol

CS(=O)(=O)/C([CH2:1][O:3][CH3:4])=[N:2]\C → CS(=O)(=O)C(=[CH2:1])[NH:2]C.[O:3]=[CH2:4] (loss of formaldehyde): broken C1–O3, C4–H5; formed N2–H5; barrier 51.4 ± 0.7 kcal/mol, energy change 4.5 ± 0.7 kcal/mol

COC/C(=N/[CH3:1])S(C)(=O)=[O:2] → COCC(N=[CH2:1])=S(C)(=O)[OH:2] ([1,5] hydrogen shift): broken C1–H3; formed O2–H3; barrier 55.4 ± 0.7 kcal/mol, energy change 40.0 ± 0.7 kcal/mol

C/N=C(/COC)S(=O)([CH3:1])=[O:2] → C/N=C(/COC)S(=O)(=[CH2:1])[OH:2] ([1,3] hydrogen shift): broken C1–H3; formed O2–H3; barrier 62.7 ± 0.7 kcal/mol, energy change 45.4 ± 0.7 kcal/mol

COC/C(=N/[CH3:1])[S:2](=O)(=O)[CH3:3] → COCC(N=[CH2:1])=[S:2](=O)=O.[CH4:3] (loss of methane): broken C1–H4, S2–C3; formed C3–H4; barrier 80.0 ± 0.8 kcal/mol, energy change 35.4 ± 0.7 kcal/mol

CS(=O)(/C(CO[CH3:2])=[N:1]\C)=[O:3] → CS(=O)(=C1CO[CH2:2][N:1]1C)[OH:3] (rearrangement): broken C2–H4; formed N1–C2, O3–H4; barrier 83.4 ± 0.8 kcal/mol, energy change 34.1 ± 0.7 kcal/mol